Addition, calculated barrier and reaction energy (gas phase, electronic energies; relative to separate molecules; closed-shell steps only)

(barrier, reaction energy; kcal/mol)
- CN1CC(=O)O1.O=C=C(F)CS → CN1CC(O)(C(=O)/C(F)=C/S)O1: 46 ± 1, -22 ± 1
- C=C(Cl)C(=O)O.CC(C)N(C)N → C=C(Cl)C(O)(O)NN(C)C(C)C: 36 ± 1, -5 ± 1
- CC(C)(N)N=N.CN(C)SC#N → CN(C)SC(=N)/N=N/C(C)(C)N: 50 ± 1, -13 ± 1
- N/C=C(/N)Br.S=NCCS → N=C(Br)C(N)SNCCS: -5 ± 2, -41 ± 2
- C=C(Br)CNN.Cc1n[nH][nH]n(N=S)o1 → Cc1nn(C(C)(Br)CNN)[nH]n(N=S)o1: 52 ± 1, -21 ± 1
- C1=C[C@H]2N=N[C@@H]12.CP1=CC=1[SiH3] → CP1=CC=1[SiH2][C@@H]1C[C@H]2N=N[C@H]21: 51 ± 1, -38 ± 1
- C=C([SiH3])C=N.CC[SiH](C)F → C=C([SiH3])[C@@H](N)C[Si@@H](F)CC: 67 ± 1, -11 ± 1
- N/C=C(/F)PF.NC#CC1CC1 → N=CC(F)(PF)/C(=C/N)C1CC1: 31 ± 1, -44 ± 1
- C/C=C/C(N)N.C=C=C=CS → C#C/C(=C\S)C(C)CC(N)N: 31 ± 1, -37 ± 1
- CNS.FC1=CP1 → CNS[C@@H]1P[C@H]1F: 29 ± 1, -45 ± 1